[R]C(=O)CC(=O)O (loss of carbon dioxide): calculated barriers for 43 substituents R (gas phase, electronic energies; products apart; lowest routes found; machine-learned potential)

R = 2-thienyl: O=C(O)CC(=O)c1cccs1 → C=C(O)c1cccs1.O=C=O

| R | barrier (kJ/mol) | reaction energy (kJ/mol) |
|---|---|---|
| trimethylsilyl | 105 ± 3 | -1 ± 3 |
| 4-aminophenyl | 105 ± 4 | 36 ± 4 |
| 2-hydroxyethyl | 106 ± 2 | 16 ± 2 |
| vinyl | 107 ± 1 | 9 ± 1 |
| 2-thienyl | 108 ± 3 | 27 ± 3 |
| dimethylphosphino | 109 ± 3 | 16 ± 3 |
| 4-(trifluoromethyl)phenyl | 110 ± 5 | 14 ± 5 |
| 2-furyl | 110 ± 2 | 17 ± 2 |
| isopropenyl | 111 ± 2 | 15 ± 2 |
| propynyl | 112 ± 2 | 10 ± 2 |
| isopropyl | 112 ± 2 | 20 ± 2 |
| tert-butyl | 112 ± 2 | 19 ± 2 |
| methyl | 114 ± 1 | 17 ± 1 |
| oxiranyl | 114 ± 2 | 6 ± 2 |
| ethyl | 115 ± 1 | 20 ± 1 |
| silyl | 116 ± 2 | -2 ± 2 |
| aminomethyl | 117 ± 2 | 11 ± 2 |
| H | 119 ± 1 | 5 ± 1 |
| allyl | 119 ± 2 | 16 ± 2 |
| propargyl | 120 ± 2 | 16 ± 2 |
| amino | 122 ± 2 | 78 ± 2 |
| fluoromethyl | 122 ± 2 | 15 ± 2 |
| methoxymethyl | 123 ± 2 | 13 ± 2 |
| mercapto | 125 ± 2 | 43 ± 2 |
| chloromethyl | 125 ± 2 | 13 ± 2 |
| carboxymethyl | 126 ± 2 | 12 ± 2 |
| methoxycarbonyl | 127 ± 2 | -18 ± 2 |
| methylthio | 127 ± 2 | 58 ± 2 |
| hydroxymethyl | 128 ± 1 | 21 ± 1 |
| formyl | 128 ± 1 | -24 ± 1 |
| cyano | 128 ± 2 | -8 ± 2 |
| acetyl | 129 ± 2 | -14 ± 2 |
| 2-oxopropyl | 129 ± 2 | 14 ± 2 |
| carboxy | 129 ± 2 | -21 ± 2 |
| dihydroxyboryl | 129 ± 3 | -10 ± 3 |
| cyanomethyl | 129 ± 3 | 13 ± 3 |
| trifluoromethyl | 130 ± 3 | -5 ± 3 |
| difluoromethyl | 130 ± 3 | 2 ± 3 |
| phenoxy | 138 ± 2 | 73 ± 2 |
| methoxy | 141 ± 1 | 76 ± 1 |
| chloro | 145 ± 2 | 44 ± 2 |
| trifluoromethoxy | 148 ± 3 | 61 ± 3 |
| fluoro | 151 ± 2 | 61 ± 2 |